Isomers by computed energy, kJ/mol (gas phase, electronic energies; best shapes found; machine-learned potential)

C=CC1=C(C)C(=S)CCO1  0
CC1=C2CCSC1=CCO2  194 ± 3
CC1=C2CCOC1=CCS2  264 ± 3

C=C1/C(=C(\C)Cl)CCN1C  0
C=C(Cl)C1=C(C)N(C)CC1  4 ± 3
C=C/C(CCN=C)=C(\C)Cl  66 ± 3
C=C(Cl)[C-]1CC[NH+](C)C1=C  204 ± 3
[CH-]=C1/C(=C(\C)Cl)CC[NH+]1C  261 ± 3

C=NCS  0
CN1CS1  54 ± 1
C=[NH+]C[S-]  103 ± 1
[CH2-]/[NH+]=C/S  110 ± 1

CC1CCC(=[NH2+])C1  0
C[C@@H]1CC[C@H]2[NH2+][C@@H]12  81 ± 2
C=C(C)CCC=[NH2+]  101 ± 2
C[C+]1CCC(N)C1  157 ± 2
NC1CC[CH+]CC1  197 ± 2
C[C@@H]1C[CH+][C@H](N)C1  262 ± 2

F/C=N/CF  0
C=NC(F)F  2 ± 1
FC/C=N/F  181 ± 1

O=C1C=CC(=S)CC1  0
O=C1C=CC2(CC2)S1  26 ± 2
C=CC(=S)C1CC1=O  194 ± 2
S=C1CCOC2=CC12  296 ± 2
SC1=C2C=C2OCC1  345 ± 2

N#CC(F)(Cl)/N=C1/CO1  0
N#CC(F)(Cl)N1C=C1O  145 ± 3
FC1=NC1(Cl)/N=C1/CO1  145 ± 3

C=CCC(N=C)OC(C)=O  0
C=CC/C=N\COC(C)=O  9 ± 3
C=CC/C=N\COC(=C)O  123 ± 3

COCCCCP(=O)(OC)OC  0
COC1CCCP1(O)(OC)OC  132 ± 4
COCCCC=P(O)(OC)OC  185 ± 4
COCCCCP1(O)(OC)CO1  205 ± 4

C=C(C)/N=C1\C=NCSC1C  0
C=N/C=C(\N=C(C)C)C(C)=S  41 ± 3
C=N/C=C(/N=C(C)C)C(C)=S  54 ± 3
C=NC/C(=N\C(=C)C)C(C)=S  77 ± 3
C=NCC1(C(C)=S)CC(C)=N1  81 ± 3
C=N/C=C(\C(C)=S)N1CC1C  142 ± 3
C=N/C=C(/[N-]C(=C)C)C(C)=[SH+]  260 ± 9